Lowest calculated barriers found (gas phase, no zero-point energy; relative to the pair in contact; products in contact; ±0.7 kcal/mol)

Start: C=[N+]([O-])[O-].N=C=NCC=O
1. C=[N+]([O-])O.N=C=N/C=C\[O-]; energy change 14 kcal/mol, barrier 15 kcal/mol
2. C=[N+]([O-])O/C([NH-])=N\CC=O; energy change 8 kcal/mol, barrier 20 kcal/mol
3. [NH-]/C(C[N+](=O)[O-])=N/CC=O; energy change -8 kcal/mol, barrier 21 kcal/mol
4. C=[N+]([O-])OCC=O.N#C[NH-]; energy change 10 kcal/mol, barrier 32 kcal/mol